Loss of acetaldehyde, calculated barrier (gas phase, no zero-point energy; closed-shell steps only)

(barrier; kJ/mol)
- C/C(=N\CCCl)C(C)O → C/C=N\CCCl.CC=O: 415 ± 3
- CC[C@](Cl)(CN)[C@H](C)O → CC=O.CCC(Cl)CN: 396 ± 3
- CCOC/C=C/C(C)Br → C=CCC(C)Br.CC=O: 201 ± 3
- CCOC/C=C/C(C)Br → C/C=C/C(C)Br.CC=O: 311 ± 9
- CCOC(Br)=C=S → CC=O.SC#CBr: 234 ± 2
- CC(O)N(CF)N(C)CCl → CC=O.CN(CCl)NCF: 208 ± 3
- CC(=O)CN1C=CNC=C1 → C=[N+]1C=C[N-]C=C1.CC=O: 384 ± 3
- C#CC(=O)OC(C)C(C)C → C#CC(=O)C(C)C.CC=O: 409 ± 2
- C#CC(C)OC=C → C#CC=C.CC=O: 191 ± 1
- C=COC1(O)CN=NC1=O → CC=O.O=C1CN=NC1=O: 140 ± 3